Loss of hydrogen sulfide: 10 computed examples (gas phase, no zero-point energy; products apart; closed-shell steps only)

(reaction energy, barrier; kJ/mol)
N/C(S)=C/CCF>>N=C=CCCF.S  114 ± 2  265 ± 2
C/C=C(\S)C(N)CC>>CC=C=C(N)CC.S  137 ± 2  354 ± 2
CCC(S)SC>>C/C=C/SC.S  78 ± 2  251 ± 2
CNC(C)(O)CC(=N)S>>CNC(C)(O)CC#N.S  30 ± 3  223 ± 3
CCC(S)(Cl)CC(C)C>>CC/C(Cl)=C/C(C)C.S  66 ± 3  281 ± 9
C=CC(=C)C(=O)C(C)(N)S>>C=CC(=C)C(=O)C(C)=N.S  67 ± 3  171 ± 3
C=C(C#N)CC(=N)S>>C=C(C#N)CC#N.S  28 ± 2  248 ± 2
CC(C)=NC(Cl)CS>>C=C(Cl)N=C(C)C.S  89 ± 2  332 ± 2
CPC[C@](C)(Br)[C@@H](C)S>>C=CC(C)(Br)CPC.S  95 ± 3  287 ± 3
CS[C@](C)(CN)[C@](O)(S)Cl>>CSC(C)(CN)C(=O)Cl.S  6 ± 3  183 ± 3